Computed reactions, easiest found (gas phase, electronic energies; products apart; closed-shell steps only)

Reactions of CC#CC(=O)C(N)N

| product | reaction energy (kJ/mol) | barrier (kJ/mol) | kind |
|---|---|---|---|
| CC=C=C=O.N=CN | 64 ± 2 | 195 ± 2 |  |
| CC#CC(=O)C=N.N | 60 ± 2 | 226 ± 2 | loss of ammonia |
| C=C=C=C(O)C(N)N | 67 ± 2 | 257 ± 2 | [1,5] hydrogen shift |
| CC#CC(O)=C(N)N | -3 ± 2 | 309 ± 2 | [1,3] hydrogen shift |


Reactions of CCC[Si@@H](C)[C@](C)(S)ON

| product | reaction energy (kJ/mol) | barrier (kJ/mol) | kind |
|---|---|---|---|
| CCC[SiH](C)C(C)=S.NO | 57 ± 3 | 173 ± 3 |  |
| C.CCC[SiH](C)C(=S)ON | 22 ± 3 | 341 ± 9 | loss of methane |
| CC(S)ON.CC/C=[SiH]\C | 202 ± 3 | 399 ± 3 |  |


Reactions of C=CN1C(=O)OCOC1O[SiH3]

| product | reaction energy (kJ/mol) | barrier (kJ/mol) | kind |
|---|---|---|---|
| O=COCOC(=O)/N=C/C[SiH3] | 77 ± 3 | 173 ± 3 |  |
| C=C/N=C/O[SiH3].C=O.O=C=O | 66 ± 3 | 183 ± 3 |  |
| C=CN(C=O)C1OCO[SiH2]O1 | -104 ± 3 | 225 ± 3 |  |
| C[C@@H]1[SiH2]O[C@H]2OCOC(=O)N21 | -80 ± 3 | 256 ± 3 |  |
| O=C1/N=C/CC(O[SiH3])OCO1 | 51 ± 3 | 274 ± 3 | [1,3] shift of a group |
| C=C/N=C(\O[SiH3])OCOC=O | 49 ± 3 | 360 ± 3 |  |